Computed activation energies (gas phase, no zero-point energy; relative to separate molecules; closed-shell steps only; from a machine-learned potential)

product, barrier (kcal/mol)

# CC1=C(O)CCC1(C)C=O
C[C@@]12C(O)=CC[C@]1(C)[C@@H]2O	44.8 ± 0.4
C[C@@H]1C(=O)CC[C@]1(C)C=O	69.3 ± 0.5
C.CC1=C(O)CCC1=C=O	79.6 ± 2.0  (loss of methane)
CCC(C)(C=O)C(C)=C=O	85.0 ± 0.4

---

# CC1NC2=C1C2
C/C=C1\CC1=N	21.2 ± 0.5  (ring opening)
CC1=[NH+][C-]2CC12	47.8 ± 0.5  ([1,2] hydrogen shift)

---

# CCn1nco[pH]o1.ONC1C=C1Br
CCN1OPOCN1C1(Br)C=C1NO	40.2 ± 1.0  (addition)

---

# N=C(Cl)O/C(N=O)=N/N
N#CCl.NNC(=O)N=O	28.4 ± 2.1
N/N=C1/OC(Cl)=N[NH+]1[O-]	33.5 ± 2.1